Isomers by computed energy, kJ/mol (gas phase, electronic energies; best shapes found; machine-learned potential, ±1.4 kJ/mol)

| isomer | energy |
|---|---|
| O=C1CC=CC=C1O | 0 |
| O=C1C=CC=CC1O | 38 |
| O=CC1C=CCC1=O | 39 |
| O=C1C[C@@H]2C=C[C@H]1O2 | 89 |
| O=C1C=CC[C@@H]2O[C@H]12 | 97 |
| O=C=C/C=C\C=C\O | 132 |